Easiest reactions found, calculated (gas phase, no zero-point energy; products apart; closed-shell steps only; from a machine-learned potential)

reaction, barrier, reaction energy (kJ/mol)
C=CC(C)/C(=C/C)CC >> CC=C1[C@H](C)CC[C@H]1C  280 ± 8  -78 ± 2
C=CC(C)/C(=C/C)CC >> CCC1=C(C)CCC1C  288 ± 2  -93 ± 2
C=CC(C)/C(=C/C)CC >> CC[C@H]1C(C)=CC[C@H]1C  300 ± 2  -80 ± 2
C=CC(C)/C(=C/C)CC >> C#C.CC=C(CC)CC  303 ± 2  +161 ± 2
CC1(N)CNNC(=O)O1 >> CC(=N)CNNC(=O)O  154 ± 3  +16 ± 3
CC1(N)CNNC(=O)O1 >> C=C(N)CNNC(=O)O  191 ± 3  +25 ± 3
CC1(N)CNNC(=O)O1 >> CC1(N)CNN=C(O)O1  202 ± 3  +40 ± 3
CC1(N)CNNC(=O)O1 >> CC(=O)CNNC(N)=O  222 ± 3  -2 ± 3
CC1(N)CNNC(=O)O1 >> CC(N)(C=N)OC(=N)O  315 ± 3  +10 ± 3
C=C([SiH2]O)C(C)(CC)SC >> C=S.CC/C(C)=C(\C)[SiH2]O  166 ± 3  +109 ± 3
C=C([SiH2]O)C(C)(CC)SC >> C=CC(C)(CC)SC.O=[SiH2]  276 ± 3  +189 ± 3